Loss of hydrogen chloride, calculated reaction energy (electronic energies, gas phase; products apart; closed-shell steps only; from a machine-learned potential, ±0.6 kcal/mol)

reaction energy in kcal/mol
- NC1=CCCOC1(O)Cl → Cl.NC1=CCCOC1=O: -3.9
- C[C@@H]1C(=S)C[C@@]1(N)Cl → CC1C(=S)C=C1N.Cl: 10.6
- CC1=CCOC1Cl → Cc1ccoc1.Cl: 3.0
- NC1=CCCOC1(O)Cl → Cl.NC1=C(O)OCC=C1: 19.8
- COC[C@@]1(C)CCO[C@H](Cl)C1 → COCC1(C)C=COCC1.Cl: 17.4
- CC[C@@H](C)[C@@](C)(Cl)[C@@H](N)S → CCC(C)/C(C)=C(\N)S.Cl: 14.5
- CCC(C)(Cl)C(=S)S → C=C(CC)C(=S)S.Cl: 17.3
- C[C@@H](Cl)[C@@H](C)C(N)N → C=CC(C)C(N)N.Cl: 21.9
- CC(Cl)C1(C(=O)S)CC1 → C=CC1(C(=O)S)CC1.Cl: 21.0
- C=C(C)C(=C)NC(C)Cl → C=C/N=C(\C)C(=C)C.Cl: 15.1
- C[C@@]1(C=S)CC[C@@H]1Cl → CC1(C=S)C=CC1.Cl: 26.1
- CCOCO/N=C\Cl → Cl.[C-]#[N+]OCOCC: 38.9